[R]CN=C=N with pyrrole (addition): computed barriers against R (gas phase, electronic energies; relative to separate molecules; lowest routes found; ±0.8 kcal/mol)

R = dimethylphosphino: CP(C)CN=C=N.c1cc[nH]c1 → CP(C)CN(C#N)C1CC=CN1

| R | barrier relative to R = H (kcal/mol) | reaction energy (kcal/mol) |
|---|---|---|
| 4-methoxyphenyl | -0.5 | -2.5 |
| dimethylphosphino | 0.0 | -0.8 |
| propargyl | 1.2 | 0.0 |
| H | 0.0 | -0.8 |
| formyl | -6.3 | -0.3 |
| tert-butyl | 0.8 | -0.4 |
| methyl | -0.2 | -0.3 |
(R = H: 34.2 kcal/mol)